[1,3] shift of a group: 15 computed examples (gas phase, electronic energies; closed-shell steps only; machine-learned potential)

barrier, reaction energy in kcal/mol
C=C1OC1N>>N/C=C1\CO1  37.5 ± 2.0  11.5 ± 0.4
CC(Cl)C#CC#N>>CC=C=C(Cl)C#N  60.4 ± 0.5  2.8 ± 0.5
S=C(Br)C1CP1>>BrC1=CCPS1  33.6 ± 2.0  -21.8 ± 0.4
CSC(=O)C(=O)OC#N>>COC(=S)C(=O)OC#N  63.7 ± 0.6  14.2 ± 0.6
CCC(N)/C(C)=C/[SiH3]>>CC/C=C(/C)C(N)[SiH3]  73.0 ± 2.1  4.7 ± 0.6
S=C1NC1Br>>N=C1SC1Br  28.6 ± 0.4  -12.4 ± 0.3
C=C=COC1(C)CCCC1>>C=C(C=O)C1(C)CCCC1  69.3 ± 2.0  -32.5 ± 0.4
CC1=C(Cl)[C@H]2C[C@]1(C)O2>>C[C@]12CC=C(Cl)[C@@]1(C)O2  33.3 ± 2.1  -22.5 ± 0.6
OC=C=C1CO1>>OC1C#CCO1  48.9 ± 0.2  32.4 ± 0.2
COC(C)(C)C#CCl>>COC(Cl)=C=C(C)C  58.6 ± 0.6  -8.5 ± 0.6
C/C(=C/CN)OC#N>>CC(=O)C(C#N)CN  58.2 ± 0.6  -30.7 ± 0.6
CC1(N=N)CNC1=O>>CC1=NNCNC1=O  52.0 ± 0.6  -23.9 ± 0.6
OC=C=C1CO1>>O=C1C/C1=C\O  34.2 ± 2.0  -20.7 ± 0.2
C=C(CN/C=C/C)N(C)C>>C/C=C/NC/C(CC)=N\C  88.5 ± 0.7  -7.3 ± 0.7
CSC1=NNO1>>CN1NOC1=S  68.5 ± 0.4  -6.2 ± 0.4